Calculated reaction energies (electronic energies, gas phase; products apart; closed-shell steps only; from a machine-learned potential, ±0.5 kcal/mol)

reactant: C1=CCNNC=C1
product: C=C/C=C\[CH-][NH+]=N
reaction energy: 22.6 kcal/mol

reactant: C1=CCNNC=C1
product: C1=CCCNN=C1
reaction energy: -7.5 kcal/mol

reactant: C1=CCNNC=C1
product: N=C/C=C\C1CN1
reaction energy: 5.4 kcal/mol

reactant: C1=CCNNC=C1
product: N=C/C=C\CC=N
reaction energy: -10.3 kcal/mol

reactant: C1=CCNNC=C1
product: N=C/C=C\C=C/N
reaction energy: -15.3 kcal/mol

* * *

reactant: BCN/C=C\O
product: OCC1BCN1
reaction energy: 5.0 kcal/mol

reactant: BCN/C=C\O
product: BC/N=C/C=O.[H][H]
reaction energy: 23.3 kcal/mol

* * *

reactant: C/C(N)=C(S)/N=C(\S)C=O
product: CC(N)/C(S)=N\C(=S)C=O
reaction energy: 6.6 kcal/mol